Calculated barriers (electronic energies, gas phase; relative to separate molecules)

O=C=C1NOCOC1Cl
  N=C(C=O)C(Cl)OC=O   barrier 28.4 ± 0.6 kcal/mol
  N=C1C(=O)OCOC1Cl   barrier 28.9 ± 0.6 kcal/mol  ([1,3] shift of a group)
  O=C=C1C(Cl)OC[NH+]1[O-]   barrier 64.9 ± 2.1 kcal/mol  ([1,2] shift of a group)
  O=C1OCON/C1=C\Cl   barrier 65.0 ± 0.6 kcal/mol  ([1,3] shift of a group)
  O=CC1=NOCOC1Cl   barrier 66.1 ± 2.1 kcal/mol  ([1,3] hydrogen shift)

---

C=COC.O=C=CCc1ccco1
  CO[C@H](C)[C@H]1C=CO/C1=C\C=C=O   barrier 39.5 ± 0.5 kcal/mol  (addition)
  COC(C)C(=O)/C=C/c1ccco1   barrier 39.6 ± 0.6 kcal/mol  (addition)
  CO[C@H](C)[C@@H]1C=CO/C1=C\C=C=O   barrier 39.6 ± 0.5 kcal/mol  (addition)

---

C[C@H](/N=C1\C[C@@]1(C)O)OCO
  C=O.C[C@@H](O)/N=C1\C[C@@]1(C)O   barrier 49.5 ± 0.8 kcal/mol  (loss of formaldehyde)

---

O=C=CCCc1ccccc1.[SiH4]
  O=CC([SiH3])CCc1ccccc1   barrier 29.8 ± 0.8 kcal/mol  (addition)
  [SiH3]O/C=C/CCc1ccccc1   barrier 32.3 ± 0.8 kcal/mol  (addition)